[3,3] sigmatropic shift, calculated (electronic energies, gas phase; closed-shell steps only; machine-learned potential, ±0.6 kcal/mol)

barrier, reaction energy in kcal/mol
O=C1CC=NC(=O)C1 | C=C1CC(N=C=O)O1 | 60.4 | +21.2
C=C=C1N=C(C)[C@H]2C[C@@H]12 | C=C1C2=CCC=C(C)N12 | 47.7 | +20.6
C=C(C)/C=C/SNC#CO | C=C(C)C(C=S)C(O)=C=N | 13.0 | -24.3
CCC(=C=CO)CC=O | C=COC(O)C#CCC | 46.0 | +14.9
C=CC1CN=C(N)C1 | C=NC1(N)CC=CC1 | 62.4 | +14.6
C=C(N)OC1C=NCN1 | NC(=O)CN1C=CNC1 | 30.9 | -17.0